Easiest computed reactions found for COC=O, by partner (electronic energies, gas phase; reactants and products apart; closed-shell steps only)

| partner | products | barrier (kcal/mol) | reaction energy (kcal/mol) |
|---|---|---|---|
| furan | CO[C@@H]1O[C@H]2C=C[C@@H]1O2 | 40.0 ± 0.4 | 19.7 ± 0.4 |
| formaldehyde oxide | COC1OCOO1 | -0.9 ± 0.3 | -41.5 ± 0.3 |
| hydroxylamine | CO.O=CNO | 37.5 ± 0.4 | 3.1 ± 0.4 |
| hydrogen bromide | COC(O)Br | 17.7 ± 0.3 | 2.3 ± 0.4 |
| hydrazine | CO.NNC=O | 40.0 ± 0.4 | -2.7 ± 0.4 |
| methanethiol | COC(O)SC | 39.8 ± 0.4 | 1.6 ± 0.4 |
| isoprene | COC1CC(C)=CCO1 | 38.9 ± 0.4 | -10.3 ± 0.4 |
| methylenetrimethylphosphorane | COC1CP(C)(C)(C)O1 | 4.3 ± 0.6 | -18.2 ± 0.6 |
| 1-methoxybutadiene | CO[C@@H]1C=CC[C@@H](OC)O1 | 34.9 ± 0.4 | -14.5 ± 0.4 |
| hydrogen chloride | COC(O)Cl | 22.7 ± 0.4 | 3.7 ± 0.4 |